Computed reactions, easiest found (gas phase, electronic energies; products apart; closed-shell steps only; from a machine-learned potential)

CP(C)/C=C/CS
* CP(C)CC1CS1, activation energy 55.1 ± 0.5 kcal/mol; reaction energy -2.6 ± 0.5 kcal/mol
* C=CC(S)P(C)C, activation energy 58.0 ± 2.1 kcal/mol; reaction energy 0.9 ± 0.5 kcal/mol  ([1,3] shift of a group)
* CP(C)/C=C/C=S.[H][H], activation energy 87.3 ± 0.5 kcal/mol; reaction energy 29.4 ± 0.5 kcal/mol  (loss of hydrogen)

* * *

SC/C=C/Cl
* C=CC(S)Cl, activation energy 51.6 ± 0.4 kcal/mol; reaction energy 1.9 ± 0.3 kcal/mol  ([1,3] shift of a group)
* ClCC1CS1, activation energy 58.3 ± 0.4 kcal/mol; reaction energy -4.8 ± 0.3 kcal/mol
* S[C@@H]1C[C@H]1Cl, activation energy 73.3 ± 2.0 kcal/mol; reaction energy 7.3 ± 0.3 kcal/mol
* S/C=C/CCl, activation energy 73.3 ± 0.4 kcal/mol; reaction energy -1.1 ± 0.3 kcal/mol  ([1,3] hydrogen shift)
* C#CCS.Cl, activation energy 77.9 ± 0.4 kcal/mol; reaction energy 31.2 ± 0.4 kcal/mol  (loss of hydrogen chloride)

* * *

SC/C=C/c1cccs1
* [S-]CC/C=C1\C=CC=[S+]1, activation energy 50.4 ± 2.1 kcal/mol; reaction energy 42.7 ± 2.1 kcal/mol  ([1,3] hydrogen shift)
* C1=CS/C(=C/C2CS2)C1, activation energy 52.8 ± 0.6 kcal/mol; reaction energy 18.1 ± 0.6 kcal/mol
* c1csc(CC2CS2)c1, activation energy 57.4 ± 0.6 kcal/mol; reaction energy 0.1 ± 0.6 kcal/mol
* C=C/C=C1/SC=CC1S, activation energy 58.4 ± 2.1 kcal/mol; reaction energy 18.9 ± 0.6 kcal/mol  ([1,5] shift of a group)
* S/C=C\C=C=C/C=C/S, activation energy 93.0 ± 0.8 kcal/mol; reaction energy 48.7 ± 0.7 kcal/mol

* * *

C=C/C=C\CS
* C/C=C\C=C\S, activation energy 37.6 ± 0.4 kcal/mol; reaction energy -2.7 ± 0.4 kcal/mol  ([1,5] hydrogen shift)
* C/C=C\C1CS1, activation energy 37.8 ± 0.5 kcal/mol; reaction energy -2.2 ± 0.4 kcal/mol
* C/C=C\C=C/S, activation energy 41.6 ± 0.4 kcal/mol; reaction energy -2.7 ± 0.4 kcal/mol  ([1,5] hydrogen shift)
* CC1C=CCS1, activation energy 49.0 ± 2.1 kcal/mol; reaction energy -17.9 ± 0.4 kcal/mol
* SCC1C=CC1, activation energy 50.3 ± 0.5 kcal/mol; reaction energy 10.7 ± 0.4 kcal/mol  (ring closure (ring of 4))
* C1=CCSCC1, activation energy 51.8 ± 2.0 kcal/mol; reaction energy -16.6 ± 0.4 kcal/mol
* C/C=C/C1CS1, activation energy 53.5 ± 0.6 kcal/mol; reaction energy -3.3 ± 0.4 kcal/mol
* C=CCC1CS1, activation energy 58.3 ± 0.4 kcal/mol; reaction energy -0.3 ± 0.4 kcal/mol
* C=C[C@@H]1C[C@H]1S, activation energy 67.5 ± 0.4 kcal/mol; reaction energy 8.3 ± 0.4 kcal/mol

* * *

O=C/C=C/CS
* O/C=C\C1CS1, activation energy 37.4 ± 0.4 kcal/mol; reaction energy 7.5 ± 0.4 kcal/mol
* SCC1C=CO1, activation energy 52.5 ± 0.4 kcal/mol; reaction energy 25.8 ± 0.4 kcal/mol  (ring closure (ring of 4))
* O=CCC1CS1, activation energy 56.1 ± 0.4 kcal/mol; reaction energy 0.6 ± 0.4 kcal/mol
* O=CC/C=C\S, activation energy 61.1 ± 0.4 kcal/mol; reaction energy 2.4 ± 0.4 kcal/mol
* O/C=C\C=C/S, activation energy 66.7 ± 0.4 kcal/mol; reaction energy 5.3 ± 0.4 kcal/mol  ([1,5] hydrogen shift)
* O=C[C@@H]1C[C@H]1S, activation energy 68.4 ± 2.1 kcal/mol; reaction energy 7.0 ± 0.4 kcal/mol
* OC=C=CCS, activation energy 72.1 ± 0.4 kcal/mol; reaction energy 25.4 ± 0.4 kcal/mol  ([1,3] hydrogen shift)
* C=CC=C=O.S, activation energy 79.9 ± 0.4 kcal/mol; reaction energy 20.4 ± 0.4 kcal/mol  (loss of hydrogen sulfide)
* O/C=C/C=C/S, activation energy 87.8 ± 0.4 kcal/mol; reaction energy 6.6 ± 0.4 kcal/mol  ([1,5] hydrogen shift)

* * *

N#CC/C=C/CS
* N#CCCC1CS1, activation energy 57.1 ± 0.5 kcal/mol; reaction energy -4.7 ± 0.5 kcal/mol
* SC/C=C/C1C=N1, activation energy 78.0 ± 2.1 kcal/mol; reaction energy 42.7 ± 0.5 kcal/mol
* C#CCS.C=C=N, activation energy 86.3 ± 0.5 kcal/mol; reaction energy 64.0 ± 0.5 kcal/mol

* * *

SC/C=C/C1CO1
* O=CC/C=C/CS, activation energy 50.8 ± 2.1 kcal/mol; reaction energy -21.6 ± 0.5 kcal/mol
* C=CC1CO1.C=S, activation energy 55.5 ± 2.1 kcal/mol; reaction energy 28.0 ± 0.5 kcal/mol

* * *

CS(=O)(=O)/C=C\CS
* CS1(=O)(O)C=CCS1, activation energy 40.8 ± 0.6 kcal/mol; reaction energy 38.3 ± 0.6 kcal/mol
* CS(=O)(O)=C/C=C/S, activation energy 46.6 ± 0.6 kcal/mol; reaction energy 37.2 ± 0.6 kcal/mol  ([1,5] hydrogen shift)
* CS(=O)(O)=C/C=C\S, activation energy 50.0 ± 0.6 kcal/mol; reaction energy 36.5 ± 0.6 kcal/mol  ([1,5] hydrogen shift)
* CS(=O)(=O)CC1CS1, activation energy 54.3 ± 0.6 kcal/mol; reaction energy -7.2 ± 0.6 kcal/mol
* CS(=O)(O)=C=CCS, activation energy 63.4 ± 0.6 kcal/mol; reaction energy 51.7 ± 0.6 kcal/mol  ([1,3] hydrogen shift)
* C=CC=S(C)(=O)OS, activation energy 79.4 ± 0.6 kcal/mol; reaction energy 58.5 ± 0.6 kcal/mol  ([1,5] shift of a group)